Calculated relative energies of isomers, kcal/mol (electronic energies, gas phase; best shapes found; from a machine-learned potential, ±0.5 kcal/mol)

C=C[C@H]1CCN[C@@]1(C)F  0.0
NCCC1=CCCC1F  3.8
C=CC(CCN)C(=C)F  23.1

CC(C)C1(C)OC=CC1(C)C  0.0
C=C1[C@@H](C)CO[C@@]1(C)C(C)C  1.4
C=C1CCCOC1(C)C(C)C  1.9
C/C(CCC=O)=C(\C)C(C)C  4.6
CC(C)[C@]1(C)OC[C@@H]2C[C@@]21C  5.8
CC1=C[C@H]1CO[C@@H](C)C(C)C  50.8

CC/C=C(\C)[SiH3]  0.0
CC([SiH3])C1CC1  8.8
CC[C@H]1[SiH2][C@@H]1C  10.8

c1ccc(C2CS2)cc1  0.0
S/C=C/c1ccccc1  0.9
C=C(S)c1ccccc1  0.9
S=CCc1ccccc1  2.8